Loss of methylamine, calculated (electronic energies, gas phase; products apart; closed-shell steps only; from a machine-learned potential, ±0.03 eV)

reaction energy, barrier in eV
C=C(C)C#CCC(F)NC | C=C(C)C#C/C=C/F.CN | 1.20 | 2.97
CCC(C)(CCl)NC | C/C=C(\C)CCl.CN | 0.74 | 3.25
CN[C@@H]1N[C@@H]1SC#COC | CN.COC#CSC1C=N1 | 1.26 | 2.28
CN[C@@H](N)[C@@H](C)P | CC(P)C=N.CN | 0.66 | 2.32
CN[C@@H](C)[C@H](F)C=C=O | C=CC(F)C=C=O.CN | 1.07 | 3.08
CCC(C)(CCl)NC | CC/C(C)=C/Cl.CN | 0.75 | 2.86